Computed reactions, easiest found (electronic energies, gas phase; products apart)

product, barrier, reaction energy (kJ/mol)

CC(=N)CC(C)S
C[C@H]1C[C@](C)(N)S1	133 ± 2	7 ± 2
C=C(C)N.C=CS	245 ± 2	123 ± 2
C/C=C/C(C)=N.S	285 ± 2	78 ± 2  (loss of hydrogen sulfide)
C[C@H]1C[C@@H](C)NS1	346 ± 2	6 ± 2
C.CC(=N)CC=S	382 ± 9	91 ± 2  (loss of methane)
C.CC(S)CC#N	417 ± 2	20 ± 2  (loss of methane)